Lowest calculated barriers found (electronic energies, gas phase; products apart; ±0.6 kcal/mol)

reactant: BC[C@@H]1CC=N[C@@H](N)C1
product: BCC1C=CN=CC1.N
barrier: 45.5 kcal/mol
reaction energy: +16.2 kcal/mol

reactant: BC[C@@H]1CC=N[C@@H](N)C1
product: BCC(CC=N)CC=N
barrier: 58.2 kcal/mol
reaction energy: +14.5 kcal/mol

reactant: BC[C@@H]1CC=N[C@@H](N)C1
product: BC[C@@H]1C[C]N[C@@H](N)C1
barrier: 85.3 kcal/mol
reaction energy: +35.7 kcal/mol

reactant: BC[C@@H]1CC=N[C@@H](N)C1
product: BCC(C)C/C=N\C=N
barrier: 105.9 kcal/mol
reaction energy: +14.3 kcal/mol

reactant: O=CCCCP(=O)(O)O
product: OP1(O)(O)CCC=CO1
barrier: 43.9 kcal/mol
reaction energy: +18.9 kcal/mol

reactant: O=CCCCP(=O)(O)O
product: OC1CCC=P(O)(O)O1
barrier: 49.6 kcal/mol
reaction energy: +38.9 kcal/mol

reactant: O=CCCCP(=O)(O)O
product: O=C1CCCP1(O)(O)O
barrier: 58.0 kcal/mol
reaction energy: +30.6 kcal/mol

reactant: O=CCCCP(=O)(O)O
product: O=CCCC=P(O)(O)O
barrier: 69.7 kcal/mol
reaction energy: +40.9 kcal/mol

reactant: O=CCCCP(=O)(O)O
product: CCCC=O.O=P(=O)O
barrier: 71.6 kcal/mol
reaction energy: +43.3 kcal/mol

reactant: O=CCCCP(=O)(O)O
product: O=P(O)(O)CC/C=C/O
barrier: 71.9 kcal/mol
reaction energy: +9.4 kcal/mol

reactant: O=CCCCP(=O)(O)O
product: C=CC=O.C=P(O)(O)O
barrier: 73.3 kcal/mol
reaction energy: +64.8 kcal/mol

reactant: O=CCCCP(=O)(O)O
product: O=CCC1CP1(O)(O)O
barrier: 75.8 kcal/mol
reaction energy: +56.6 kcal/mol